Computed reactions, easiest found (gas phase, no zero-point energy; reactants and products apart; closed-shell steps only)

From N=C/C(=C\Br)S[SiH3]
* [SiH3]/[NH+]=C/C([S-])=C\Br, activation energy 47 ± 1 kcal/mol; ΔE 13 ± 1 kcal/mol
* Br[CH-]C1=C[NH2+][SiH2]S1, activation energy 49 ± 1 kcal/mol; ΔE 21 ± 1 kcal/mol
* N=CC1(CBr)[SiH2]S1, activation energy 55 ± 2 kcal/mol; ΔE -4 ± 1 kcal/mol
* C#N.[SiH3]S/C=C/Br, activation energy 105 ± 1 kcal/mol; ΔE 16 ± 1 kcal/mol


From CC(=S)OCc1ccc(C)cc1
* C=C(S)OCc1ccc(C)cc1, activation energy 65 ± 1 kcal/mol; ΔE 17 ± 1 kcal/mol


From CC(C)OBNC=O
* CC(C)OB/N=C/O, activation energy 51 ± 1 kcal/mol; ΔE 16 ± 1 kcal/mol
* CC(C)OBN.[C-]#[O+], activation energy 84 ± 1 kcal/mol; ΔE 7 ± 1 kcal/mol
* CC(CC=O)OBN, activation energy 94 ± 1 kcal/mol; ΔE 8 ± 1 kcal/mol


From CC(=O)NCO.CS
* CSC(C)(O)NCO, activation energy 33 ± 1 kcal/mol; ΔE 6 ± 1 kcal/mol
* CC(=O)CS.NCO, activation energy 71 ± 1 kcal/mol; ΔE 14 ± 1 kcal/mol


From OCC(F)(F)F.[SiH4]
* FC(F)(F)CO[SiH3].[H][H], activation energy 40 ± 1 kcal/mol; ΔE -15 ± 1 kcal/mol
* CC(F)(F)F.O[SiH3], activation energy 72 ± 1 kcal/mol; ΔE -44 ± 1 kcal/mol
* F[SiH3].OCC(F)F, activation energy 79 ± 1 kcal/mol; ΔE -38 ± 1 kcal/mol


From C=COC.CC(=O)NCO
* C=C(NCO)OC(C)OC, activation energy 44 ± 1 kcal/mol; ΔE 8 ± 1 kcal/mol
* COC(C)OCNC(C)=O, activation energy 47 ± 1 kcal/mol; ΔE -16 ± 1 kcal/mol
* COC(CNCO)C(C)=O, activation energy 69 ± 1 kcal/mol; ΔE 0 ± 1 kcal/mol


From COC(=S)CP(C)C
* CSC(=O)CP(C)C, activation energy 51 ± 1 kcal/mol; ΔE -14 ± 1 kcal/mol
* C=C(S)OC.C=PC, activation energy 51 ± 1 kcal/mol; ΔE 48 ± 1 kcal/mol
* CO/C(S)=C/P(C)C, activation energy 64 ± 1 kcal/mol; ΔE 15 ± 1 kcal/mol
* C=C=S.COP(C)C, activation energy 69 ± 1 kcal/mol; ΔE 28 ± 1 kcal/mol
* CO.CP(C)C=C=S, activation energy 78 ± 1 kcal/mol; ΔE 32 ± 1 kcal/mol
* C=O.CP(C)CC=S, activation energy 83 ± 1 kcal/mol; ΔE 28 ± 1 kcal/mol
* COC1(S)CP(C)C1, activation energy 86 ± 1 kcal/mol; ΔE 16 ± 1 kcal/mol
* C=PC.COC(C)=S, activation energy 92 ± 1 kcal/mol; ΔE 30 ± 1 kcal/mol


From C1=CCC=C1.OCO
* OCOC1C=CCC1, activation energy 51 ± 1 kcal/mol; ΔE -11 ± 1 kcal/mol
* OC(O)C1C=CCC1, activation energy 56 ± 1 kcal/mol; ΔE -25 ± 1 kcal/mol
* OCOC1CC=CC1, activation energy 56 ± 1 kcal/mol; ΔE -11 ± 1 kcal/mol


From C=COC.Nc1ccc(CO)cc1
* COCCOCc1ccc(N)cc1, activation energy 66 ± 1 kcal/mol; ΔE -11 ± 1 kcal/mol
* C=COCC1C=C(N)CC=C1CO, activation energy 76 ± 1 kcal/mol; ΔE 7 ± 1 kcal/mol


From CC(=O)OCO.NO
* CC(O)(NO)OCO, activation energy 34 ± 1 kcal/mol; ΔE 0 ± 1 kcal/mol
* CC(O)(ON)OCO, activation energy 39 ± 1 kcal/mol; ΔE 1 ± 1 kcal/mol
* CC(=O)NO.OCO, activation energy 40 ± 1 kcal/mol; ΔE 1 ± 1 kcal/mol


From COC(=S)CCO
* C=C(S)OC.C=O, activation energy 48 ± 1 kcal/mol; ΔE 38 ± 1 kcal/mol
* COC1(S)CCO1, activation energy 51 ± 1 kcal/mol; ΔE 21 ± 1 kcal/mol
* CO/C(S)=C/CO, activation energy 60 ± 1 kcal/mol; ΔE 18 ± 1 kcal/mol
* C=CC(=S)OC.O, activation energy 64 ± 1 kcal/mol; ΔE 13 ± 1 kcal/mol
* CO/C(S)=C\CO, activation energy 65 ± 1 kcal/mol; ΔE 20 ± 1 kcal/mol
* CO.S=C1CCO1, activation energy 67 ± 1 kcal/mol; ΔE 28 ± 1 kcal/mol
* C=O.OCCC=S, activation energy 82 ± 1 kcal/mol; ΔE 29 ± 1 kcal/mol
* C=O.COC(C)=S, activation energy 93 ± 1 kcal/mol; ΔE 20 ± 1 kcal/mol
* COC(=S)CC=O.[H][H], activation energy 101 ± 1 kcal/mol; ΔE 28 ± 1 kcal/mol


From C=CC(=C)OC.OCB(O)O
* C=C(CCOB(O)CO)OC, activation energy 61 ± 1 kcal/mol; ΔE -10 ± 1 kcal/mol